Computed reactant, transition state and product (gas phase, electronic energies; machine-learned potential, ±0.5 kcal/mol)

C=NC1=C2CC21O → C=NC#CC[C]O

12
reactant, positions in Å
C -0.887 -2.130 -0.341
N -0.989 -1.084 -1.064
C -0.193 -0.012 -0.709
C 0.078 1.234 -1.188
C 1.131 1.604 -0.104
C 0.300 0.558 0.513
O -0.437 0.852 1.607
H -0.196 -2.201 0.502
H -1.503 -2.987 -0.581
H 2.130 1.316 -0.396
H 1.073 2.598 0.326
H -1.239 0.319 1.604

12
transition state, 24 kcal/mol above the reactant
C -1.145 -2.130 -0.641
N -1.132 -1.056 -1.334
C -0.373 -0.028 -0.968
C 0.193 1.092 -1.011
C 1.166 1.565 -0.001
C 0.637 0.466 0.894
O -0.264 1.029 1.714
H -0.542 -2.243 0.258
H -1.773 -2.944 -0.977
H 2.185 1.412 -0.337
H 1.000 2.577 0.360
H -0.682 0.323 2.212

12
product, +15 kcal/mol relative to the reactant
C -1.425 -2.296 -1.516
N -1.229 -1.087 -1.882
C -0.458 -0.293 -1.112
C 0.215 0.521 -0.522
C 1.005 1.434 0.298
C 1.070 0.821 1.686
O 0.273 1.538 2.445
H -0.997 -2.718 -0.609
H -2.047 -2.920 -2.144
H 2.020 1.485 -0.097
H 0.563 2.434 0.299
H 0.280 1.145 3.325

Changing bonds at start, saddle and product (Å; atoms numbered as listed): C3–C6 1.44, 2.18, 3.38; C4–C6 1.84, 2.05, 2.39


C=C(/C=C(/C)Cl)OC(C)[SiH2]C → C=C[SiH2]C.CC(=O)/C=C(/C)Cl

26
reactant, positions in Å
C 0.902 -2.055 -1.836
C 0.251 -1.161 -1.084
C -1.177 -1.326 -0.772
C -2.137 -0.402 -0.666
C -3.569 -0.704 -0.373
Cl -1.828 1.288 -0.910
O 0.922 -0.058 -0.630
C 0.845 0.185 0.792
C 1.424 -0.976 1.583
Si 1.799 1.795 1.054
C 1.177 3.156 -0.051
H 1.951 -1.921 -2.054
H 0.375 -2.893 -2.265
H -1.507 -2.352 -0.663
H -3.709 -1.774 -0.246
H -3.889 -0.192 0.534
H -4.203 -0.354 -1.188
H -0.203 0.330 1.075
H 0.868 -1.896 1.403
H 2.465 -1.147 1.310
H 1.378 -0.755 2.650
H 3.226 1.513 0.787
H 1.659 2.160 2.483
H 0.160 3.444 0.216
H 1.812 4.037 0.023
H 1.172 2.816 -1.086

26
transition state, 40 kcal/mol above the reactant
C 1.177 -1.644 -0.661
C 0.114 -0.772 -0.918
C -1.228 -1.385 -1.010
C -2.435 -0.863 -0.761
C -3.701 -1.656 -0.804
Cl -2.689 0.790 -0.313
O 0.286 0.478 -0.789
C 0.616 0.811 1.262
C 0.881 -0.453 1.826
Si 2.056 1.932 0.870
C 1.792 3.160 -0.495
H 2.183 -1.250 -0.728
H 1.048 -2.713 -0.757
H -1.230 -2.438 -1.264
H -3.498 -2.676 -1.118
H -4.163 -1.674 0.183
H -4.414 -1.202 -1.491
H -0.401 1.178 1.276
H 0.078 -0.947 2.366
H 1.012 -1.210 0.791
H 1.866 -0.605 2.258
H 3.180 1.016 0.564
H 2.405 2.647 2.123
H 0.968 3.835 -0.269
H 2.693 3.760 -0.625
H 1.570 2.643 -1.427

26
product, -3 kcal/mol relative to the reactant
C 1.806 -1.797 -1.268
C 0.678 -0.808 -1.410
C -0.672 -1.369 -1.177
C -1.829 -0.708 -1.030
C -3.130 -1.376 -0.734
Cl -1.946 1.007 -1.112
O 0.884 0.354 -1.699
C 0.052 0.849 1.971
C 0.159 -0.482 2.044
Si 1.461 1.956 1.470
C 0.973 3.153 0.132
H 2.758 -1.282 -1.340
H 1.733 -2.546 -2.058
H -0.728 -2.446 -1.071
H -3.007 -2.456 -0.696
H -3.515 -1.023 0.223
H -3.865 -1.123 -1.497
H -0.910 1.288 2.222
H -0.668 -1.115 2.344
H 1.734 -2.324 -0.315
H 1.091 -0.985 1.809
H 2.572 1.077 1.038
H 1.915 2.715 2.659
H 0.118 3.752 0.448
H 1.795 3.834 -0.093
H 0.707 2.614 -0.775

Bond lengths, start to saddle to product (Å; atoms in order): O7–C8 1.44, 2.10, 3.80; C9–H20 1.09, 1.29, 3.38; C1–H20 3.63, 1.52, 1.09


NCCCS → C=CCS.N (loss of ammonia)

14
reactant, positions in Å
C 0.685 0.581 0.722
C -0.072 0.020 -0.469
C -1.253 -0.832 -0.039
N 1.844 1.342 0.263
S -2.241 -1.462 -1.423
H -0.006 1.165 1.343
H 1.048 -0.243 1.339
H -0.431 0.836 -1.099
H 0.614 -0.572 -1.076
H -0.928 -1.668 0.579
H -1.957 -0.246 0.553
H 2.364 1.706 1.051
H 1.539 2.142 -0.276
H -1.260 -2.165 -1.999

14
transition state, 72 kcal/mol above the reactant
C 0.359 0.955 0.625
C -0.502 0.249 -0.377
C -1.292 -0.922 0.150
N 1.755 0.802 -0.040
S -1.949 -1.968 -1.185
H 0.195 2.023 0.768
H 0.424 0.466 1.596
H -1.124 0.928 -0.958
H 1.195 0.169 -0.810
H -0.679 -1.542 0.808
H -2.193 -0.652 0.716
H 2.467 0.344 0.527
H 2.125 1.672 -0.416
H -0.839 -1.919 -1.932

14
product, +13 kcal/mol relative to the reactant
C -0.287 0.831 0.485
C -1.528 0.479 0.151
C -2.141 -0.819 0.555
N 3.288 0.757 -0.447
S -2.554 -1.865 -0.877
H 0.145 1.768 0.168
H 0.341 0.181 1.079
H -2.136 1.130 -0.466
H 3.002 0.164 -1.215
H -1.485 -1.363 1.230
H -3.097 -0.668 1.054
H 4.056 0.288 0.013
H 3.668 1.599 -0.857
H -1.325 -1.877 -1.403

Changing bonds at start, saddle and product (Å; atoms numbered as listed): C1–N4 1.46, 1.55, 3.69; C2–H9 1.09, 1.75, 4.74; N4–H9 2.64, 1.14, 1.01